Easiest reactions found, calculated (gas phase, electronic energies; reactants and products apart)

# C=CC=C.CC(=O)OCCCl

| product | reaction energy (kcal/mol) | barrier (kcal/mol) |
|---|---|---|
| CC1(OCCCl)CC=CCO1 | -7.2 ± 0.8 | 40.6 ± 0.8 |
| C=CC(C)OC(=C)OCCCl | +15.1 ± 0.8 | 49.5 ± 0.8 |
| C/C=C\CC(CCl)OC(C)=O | -24.8 ± 0.8 | 53.2 ± 2.1 |
| C=C[C@H](C)[C@@H](CCl)OC(C)=O | -22.6 ± 0.8 | 53.5 ± 2.1 |
| C=C=CCC(C)(O)OCCCl | +13.8 ± 0.8 | 57.0 ± 0.8 |
| C=CCCC(Cl)COC(C)=O | -21.8 ± 0.8 | 85.3 ± 0.8 |

# C=CCC(Cl)C[SiH3]

| product | reaction energy (kcal/mol) | barrier (kcal/mol) |
|---|---|---|
| C=CCC=C.[SiH3]Cl | -2.8 ± 0.5 | 43.4 ± 0.5 |
| C=CC/C=C/[SiH3].Cl | +18.8 ± 0.5 | 55.0 ± 0.5 |
| C=CC/C=C\[SiH3].Cl | +20.4 ± 0.5 | 55.4 ± 0.5 |
| C[C@H]1C[C@@H](Cl)C[SiH2]1 | -23.0 ± 0.5 | 58.8 ± 0.5 |
| C=CC.[SiH3]/C=C/Cl | +23.9 ± 0.5 | 59.4 ± 0.5 |
| C=C1CC(Cl)C[SiH2]1.[H][H] | +12.7 ± 0.5 | 80.2 ± 0.5 |
| ClC1CCC[SiH2]C1 | -28.4 ± 0.5 | 91.7 ± 0.5 |

# O=CC(C=S)(CCF)N=O

| product | reaction energy (kcal/mol) | barrier (kcal/mol) |
|---|---|---|
| O=N/C(=C/S)CCF.[C-]#[O+] | -12.8 ± 0.7 | 30.8 ± 0.7 |
| N=O.O=C=C(C=S)CCF | +12.3 ± 0.7 | 39.4 ± 2.1 |
| C=CF.O=C/C(=C\S)N=O | +12.7 ± 0.7 | 48.6 ± 0.7 |
| C=CF.O=C/C(C=S)=N/O | +6.6 ± 0.7 | 50.1 ± 0.7 |
| C=CF.O=N/C(C=S)=C\O | +15.9 ± 0.7 | 55.7 ± 0.7 |